Loss of hydrogen cyanide, calculated (gas phase, electronic energies; products apart; closed-shell steps only)

barrier, reaction energy in eV
- N=CC(O)C#CCF → C#N.OC=C=CCF: 1.84 ± 0.02, +0.33 ± 0.02
- O=C(CCl)/N=C\[N+](=O)[O-] → C#N.O=NOC(=O)CCl: 1.70 ± 0.03, -0.07 ± 0.03
- CC(=O)OCC(=O)/N=C\[N+](=O)[O-] → C#N.CC(=O)OCC(=O)ON=O: 1.70 ± 0.04, -0.16 ± 0.04
- C=NC(=O)Cc1ccc(Cl)cc1 → C#N.O=CCc1ccc(Cl)cc1: 3.36 ± 0.04, +0.59 ± 0.04
- C=NC(=O)CCC(C)=O → C#N.CC(=O)CCC=O: 3.42 ± 0.03, +0.62 ± 0.03
- C=C(O)NC(=C)CC=N → C#N.C=C(C)NC(=C)O: 1.81 ± 0.03, +0.41 ± 0.03
- CC(=O)/N=C\Br → C#N.CC(=O)Br: 1.63 ± 0.02, +0.27 ± 0.02
- C=NC(=O)CN(C)C → C#N.CN(C)CC=O: 3.32 ± 0.02, +0.54 ± 0.02
- C=NC(=O)CC(=O)OC → C#N.COC(=O)CC=O: 3.43 ± 0.03, +0.60 ± 0.03
- C=NC(=O)CC(F)F → C#N.O=CCC(F)F: 3.48 ± 0.03, +0.60 ± 0.02
- COC(C)OC#N → C#N.COC(C)=O: 3.24 ± 0.09, -0.64 ± 0.02
- C=NC(=O)COc1ccccc1 → C#N.O[C]COc1ccccc1: 3.75 ± 0.04, +2.68 ± 0.04